Calculated relative energies of isomers, kJ/mol (gas phase, electronic energies; best shapes found)

CC1C=C(C#N)SC1 < CC(C)=CC(=S)C#N < CC/C=C\C(=S)C#N < CC1=CC(=C=N)SC1 < CC1C=[S+][C-](C#N)C1
0, 61 ± 2, 79 ± 2, 94 ± 2, 131 ± 2

CN1NCC/C1=N\O < C/N=N/CC/C=N\O < C=NNCC/C=N/O < C=NC(CCN)N=O < CN1NCCC1N=O < C/N=[NH+]/[CH-]C/C=N\O
0, 42 ± 2, 50 ± 2, 56 ± 2, 94 ± 2, 130 ± 2

O=C[N+](=O)O < O=[N+]([O-])C=[OH+] < [O-][N+](O)=C=[OH+]
0, 80 ± 1, 169 ± 1

CS(=O)(=O)C(=O)/C=C(\[O-])O < CS(=O)(=O)C(=O)CC(=O)[O-] < C=S(=O)(O)C(=O)CC(=O)[O-]
0, 4 ± 3, 192 ± 3

CCNCC(=N)OC < COC1(N)CCNC1 < COC1(N)[CH-]C[NH2+]C1 < C=NCC[C-]([NH3+])OC
0, 1 ± 2, 279 ± 2, 290 ± 2

N#CC(=N)CC(=O)C=S < N=C1CC(=C=S)OC1=N < N#CC(=N)CC(O)=C=S < N#CC(=[NH2+])CC([O-])=C=S
0, 47 ± 3, 62 ± 3, 136 ± 3

C[Si](C)(C)[C@H](O)[C@H]1CCC(=N)O1 < C[Si](C)(C)[C@H](O)[C@H](O)CCC#N < C[Si](C)(C)[C@H](O)[C@H](O)CC=C=N
0, 12 ± 4, 126 ± 4

C/C(N)=C/CCC(N)=O < C[C@H]1CC(=N)O[C@@]1(C)N < C/C(N)=C\CCC(N)=O < C=CC(C)(N)OC(=C)N
0, 5 ± 3, 14 ± 3, 152 ± 3

C#C[C@@H]1OC(=C)C[C@@H]1O < C#C[C@H](O)[C@@H]1CC(=C)O1 < C#CC[C@H](O)[C@@H](O)C#C < C#CC[C@H](O)[C@H]1OC1=C
0, 67 ± 2, 97 ± 2, 117 ± 2

O=C([O-])CC(=O)CF < O=C(O)C/C([O-])=C/F < C=C([O-])OC(=O)CF < O=C(O)C/C([O-])=C\F
0, 72 ± 2, 76 ± 2, 78 ± 2